Computed activation energies (gas phase, electronic energies; relative to separate molecules; ±0.6 kcal/mol)

{
  "reactant": "CCC([SiH3])S.N=C=C=CNN",
  "reactions_kcal_mol": [
    {
      "product": "CCC(S)[SiH2]NC#CCNN",
      "barrier": 37.2,
      "type": "addition"
    }
  ]
}

---

{
  "reactant": "C#CC(N)(O)CC(C)=N",
  "reactions_kcal_mol": [
    {
      "product": "C#CC(=O)CC(C)=N.N",
      "barrier": 36.0,
      "type": "loss of ammonia"
    },
    {
      "product": "C#C[C@]1(O)C[C@](C)(N)N1",
      "barrier": 52.1
    },
    {
      "product": "C#CC(=N)CC(C)=N.O",
      "barrier": 54.2,
      "type": "loss of water"
    },
    {
      "product": "C#C/C(N)=C\\C(C)=N.O",
      "barrier": 60.7,
      "type": "loss of water"
    }
  ]
}

---

{
  "reactant": "CC[C@H](COCO)[C@@H](C)S",
  "reactions_kcal_mol": [
    {
      "product": "C=O.CC[C@H](CO)[C@@H](C)S",
      "barrier": 49.0,
      "type": "loss of formaldehyde"
    }
  ]
}

---

{
  "reactant": "CN1COC(=C=O)S1",
  "reactions_kcal_mol": [
    {
      "product": "C=NCOC(=S)C=O",
      "barrier": 36.3
    },
    {
      "product": "C/N=C/OC(=S)C=O",
      "barrier": 54.2
    }
  ]
}